Lowest calculated barriers found (gas phase, electronic energies; reactants and products apart; closed-shell steps only; machine-learned potential)

reactant: CC(F)C1=C(Cl)SC1
product: C=C(C(=S)Cl)C(C)F
reaction energy: -3 ± 1 kcal/mol
barrier: 28 ± 1 kcal/mol

reactant: CC(F)C1=C(Cl)SC1
product: C=CC1=C(Cl)SC1.F
reaction energy: 11 ± 1 kcal/mol
barrier: 56 ± 1 kcal/mol

reactant: CC(F)C1=C(Cl)SC1
product: CC(F)/C(Cl)=C1\CS1
reaction energy: 6 ± 1 kcal/mol
barrier: 110 ± 1 kcal/mol


reactant: C=C(CN)C(S)CCF
product: C[C@]1(CN)S[C@@H]1CCF
reaction energy: -7 ± 1 kcal/mol
barrier: 52 ± 1 kcal/mol

reactant: C=C(CN)C(S)CCF
product: NC/C(=C/CCF)CS
reaction energy: 1 ± 1 kcal/mol
barrier: 60 ± 2 kcal/mol

reactant: C=C(CN)C(S)CCF
product: C=CCN.FCCC=S
reaction energy: 27 ± 1 kcal/mol
barrier: 61 ± 2 kcal/mol

reactant: C=C(CN)C(S)CCF
product: C=CC(S)C(=C)CN.F
reaction energy: 15 ± 1 kcal/mol
barrier: 65 ± 1 kcal/mol

reactant: C=C(CN)C(S)CCF
product: C=C(C=S)CN.CCF
reaction energy: 18 ± 1 kcal/mol
barrier: 87 ± 1 kcal/mol


reactant: C=C=NCCCl.C[C@H](Br)[C@H]1NS1
product: C=C([N-]CCCl)[NH+]1SC1C(C)Br
reaction energy: 16 ± 1 kcal/mol
barrier: 24 ± 1 kcal/mol


reactant: C=C(O)C(C=S)N1CSO1
product: C=C(O)C(C=S)[N+](=O)C[S-]
reaction energy: -5 ± 1 kcal/mol
barrier: 20 ± 2 kcal/mol

reactant: C=C(O)C(C=S)N1CSO1
product: C=C(O)C(C=S)N1CS1=O
reaction energy: -39 ± 1 kcal/mol
barrier: 21 ± 2 kcal/mol

reactant: C=C(O)C(C=S)N1CSO1
product: O=C1C[C@H](S)[C@H]1N1CSO1
reaction energy: -8 ± 1 kcal/mol
barrier: 34 ± 1 kcal/mol


reactant: B[C@]1(C)CC(=S)[C@H]1Cl
product: C[C@H]1BCC(=S)[C@H]1Cl
reaction energy: -30 ± 1 kcal/mol
barrier: 21 ± 1 kcal/mol

reactant: B[C@]1(C)CC(=S)[C@H]1Cl
product: BC(=C)C/C(S)=C/Cl
reaction energy: -4 ± 1 kcal/mol
barrier: 28 ± 1 kcal/mol

reactant: B[C@]1(C)CC(=S)[C@H]1Cl
product: BC(=C)C(Cl)C(=C)S
reaction energy: -3 ± 1 kcal/mol
barrier: 31 ± 1 kcal/mol

reactant: B[C@]1(C)CC(=S)[C@H]1Cl
product: BC(=C)C.S=C=CCl
reaction energy: 28 ± 1 kcal/mol
barrier: 38 ± 1 kcal/mol


reactant: C[C@H](SN)[C@H]1CNSC1
product: C[C@H](SN)[C@H](C=S)CN
reaction energy: 7 ± 1 kcal/mol
barrier: 72 ± 1 kcal/mol

reactant: C[C@H](SN)[C@H]1CNSC1
product: C=C(CNS)C(C)SN
reaction energy: 18 ± 1 kcal/mol
barrier: 82 ± 1 kcal/mol